[1,3] hydrogen shift, calculated barrier and reaction energy (gas phase, electronic energies; closed-shell steps only; from a machine-learned potential)

(barrier, reaction energy; kJ/mol)
C/C(O)=N\F → CC(=O)NF: 171 ± 1, -5 ± 1
C=C=C=C(CC)NO → C=C=C/C(CC)=N/O: 181 ± 2, -101 ± 2
O=C1CC=C(S)CC1 → O=C1CCC(=S)CC1: 239 ± 2, -6 ± 2
CN(C)/C=N/C(=O)C[SiH3] → C[N+](C)=CN/C([O-])=C\[SiH3]: 246 ± 3, 111 ± 3
CC(=O)CC(=O)/N=C\N → C/C(O)=C\C(=O)/N=C\N: 248 ± 3, 23 ± 3
O=[N+]([O-])/C=C\Cl → [O-][N+](O)=C=CCl: 249 ± 2, 149 ± 2
COOc1ccc(S)cc1 → COOC1=CCC(=S)C=C1: 274 ± 3, 95 ± 3
CC(=O)c1cccc(C(F)(F)F)c1 → C=C(O)c1cccc(C(F)(F)F)c1: 283 ± 4, 49 ± 4
NC/C=C/Cl → N/C=C/CCl: 284 ± 2, -28 ± 1
CC(=O)CC(=O)/N=C/CC(=O)O → C=C(O)CC(=O)/N=C/CC(=O)O: 293 ± 4, 49 ± 4
CC(=O)/N=C\C(=O)O → C=C(O)/N=C\C(=O)O: 294 ± 2, 79 ± 2
C=NC(=O)CCC(C)=O → C=NC(=O)C/C=C(/C)O: 307 ± 3, 41 ± 3
CC(=O)Oc1ccc([SiH3])cc1 → C=C(O)Oc1ccc([SiH3])cc1: 312 ± 3, 103 ± 3
C[C@H]1C(=O)[C@H](C)S[C@@H]1N → CC1=C(O)[C@H](C)S[C@@H]1N: 315 ± 3, 32 ± 3
CS(=O)c1cccc(N)c1 → CS(=O)C1=CC=CC(=N)C1: 346 ± 3, 116 ± 3